Calculated reaction energies (electronic energies, gas phase; relative to separate molecules; from a machine-learned potential, ±0.6 kcal/mol)

reaction, reaction energy (kcal/mol)
C=C/C=C/CCl.NN -> C/C=C\C(CCl)NN | -19
C=C/C=C/CCl.NN -> NNCC/C=C/CCl | -16
C=C/C=C/CCl.NN -> C=CCC(CCl)NN | -17
C=C/C=C/CCl.NN -> CC(/C=C/CCl)NN | -18
C=C/C=C/CCl.NN -> NNC/C=C/CCCl | -16